Calculated reactions, lowest barriers found (gas phase, electronic energies; products apart; closed-shell steps only; machine-learned potential)

From C/C(O)=C(\C)PO

| product | reaction energy (kJ/mol) | barrier (kJ/mol) |
|---|---|---|
| CC(=O)C(C)=P.O | 80 ± 2 | 138 ± 2 |
| CC(=O)/C(C)=P\O.[H][H] | 47 ± 2 | 160 ± 2 |
| C/C(=P\O)C(C)O | -4 ± 2 | 229 ± 2 |
| C=C(O)C(C)=P.O | 124 ± 2 | 275 ± 2 |

From C=C/C=C(\C)C#CCSC

| product | reaction energy (kJ/mol) | barrier (kJ/mol) |
|---|---|---|
| C=C(C#CCSC)/C=C\C | 15 ± 3 | 170 ± 3 |
| C=CCC(C)=C=C=CSC | 39 ± 3 | 295 ± 3 |

From C=CN[C@]1(O)OCC[C@@H]1CO

| product | reaction energy (kJ/mol) | barrier (kJ/mol) |
|---|---|---|
| CC=N.O=C1OCCC1CO | -19 ± 3 | 149 ± 3 |
| C=CN.O=C1OCCC1CO | -6 ± 3 | 164 ± 3 |
| C=CNC1(O)OCCC1=C.O | 56 ± 3 | 301 ± 3 |
| C=CNC(O)(O)C(C=C)CO | 36 ± 3 | 357 ± 3 |

From CSCCC1COC(=C=O)O1

| product | reaction energy (kJ/mol) | barrier (kJ/mol) |
|---|---|---|
| CS[C@H]1C[C@@H]2CO[C@@]1(C=O)O2 | -133 ± 3 | 258 ± 9 |

From C=C=C(Br)OC

| product | reaction energy (kJ/mol) | barrier (kJ/mol) |
|---|---|---|
| C=C[C-](Br)[O+]=C | 94 ± 9 | 187 ± 2 |
| COC#CCBr | 23 ± 2 | 197 ± 2 |
| C=C(Br)[C]OC | 129 ± 2 | 211 ± 2 |
| C=O.CC#CBr | 53 ± 2 | 231 ± 2 |
| C=C(C)C(=O)Br | -204 ± 2 | 259 ± 2 |
| COCC#CBr | 32 ± 2 | 296 ± 2 |

From CCC(Cl)(CN)CNCCl

| product | reaction energy (kJ/mol) | barrier (kJ/mol) |
|---|---|---|
| C=NCC(Cl)(CC)CN.Cl | 75 ± 3 | 131 ± 3 |
| C/C=C(\CN)CNCCl.Cl | 99 ± 3 | 207 ± 3 |
| CC/C(=C/N)CNCCl.Cl | 68 ± 3 | 211 ± 3 |
| C=N.CCC(Cl)CNCCl | 119 ± 3 | 457 ± 3 |

From CCC(=C=C(O)Cl)C(=N)S

| product | reaction energy (kJ/mol) | barrier (kJ/mol) |
|---|---|---|
| CCC(=C=C(O)Cl)C(N)=S | -46 ± 3 | 128 ± 3 |
| CCC(=C=C([O-])Cl)C(=[NH2+])S | 33 ± 3 | 148 ± 3 |
| CCC(=C=C=O)C(=N)S.Cl | 30 ± 3 | 171 ± 3 |
| CCC#CC(O)Cl.N=C=S | 28 ± 3 | 210 ± 3 |
| CCC1=C(C(O)Cl)SC1=N | -65 ± 3 | 290 ± 3 |

From CC(=O)C(=O)/C=C/C(O)[SiH3]

| product | reaction energy (kJ/mol) | barrier (kJ/mol) |
|---|---|---|
| CC(=O)/C(=C/C=C/O)O[SiH3] | -119 ± 3 | 159 ± 3 |
| CC(=O)/C(O)=C/C([SiH2-])C=[OH+] | 100 ± 3 | 183 ± 3 |

From FCN1CCOC1

| product | reaction energy (kJ/mol) | barrier (kJ/mol) |
|---|---|---|
| C=NCCOCF | 42 ± 2 | 338 ± 2 |
| C=NCF.CC=O | 61 ± 2 | 338 ± 2 |
| C=CN(CO)CF | 8 ± 2 | 355 ± 2 |
| FC[NH+]1C[CH-]OC1 | 333 ± 2 | 368 ± 2 |
| C=NCOCCF | 57 ± 2 | 370 ± 2 |

From CO/C(CCNO)=N/C#N

| product | reaction energy (kJ/mol) | barrier (kJ/mol) |
|---|---|---|
| CO/C(CC[NH2+][O-])=N/C#N | 86 ± 3 | 208 ± 3 |
| CO/C(CC=N)=N/C#N.O | -91 ± 3 | 270 ± 3 |
| CO/C(CNCO)=N/C#N | -112 ± 3 | 347 ± 4 |

From O=C([SiH3])/C=C\CO

| product | reaction energy (kJ/mol) | barrier (kJ/mol) |
|---|---|---|
| O/C=C/C=C(\O)[SiH3] | -12 ± 2 | 116 ± 2 |
| O/C([SiH3])=C\C1CO1 | 47 ± 2 | 133 ± 2 |
| OC1([SiH3])C=CCO1 | -23 ± 2 | 156 ± 2 |
| OC1CC=C([SiH3])O1 | -63 ± 2 | 211 ± 2 |
| OC/C=C\C(O)=[SiH2] | 91 ± 2 | 243 ± 2 |

From C=C=CC(=C=O)CC

| product | reaction energy (kJ/mol) | barrier (kJ/mol) |
|---|---|---|
| C=C1C=C(CC)C1=O | -58 ± 2 | 104 ± 2 |
| C#C/C=C(\C=O)CC | -11 ± 1 | 197 ± 1 |
| C#CCOC#CCC | 191 ± 1 | 275 ± 1 |
| C#CC1C(O)=C1CC | 167 ± 1 | 277 ± 1 |
| C=C.C=C=CC#CO | 245 ± 1 | 301 ± 1 |